Lowest calculated barriers found (gas phase, electronic energies; products apart; closed-shell steps only; machine-learned potential)

{
 "reactant": "C#CCCCC[SiH3]",
 "reactions_ev": [
  {
   "product": "C1=C[SiH2]CCCC1",
   "barrier": 2.52,
   "reaction_energy": -1.56,
   "error": 0.02
  },
  {
   "product": "C=C1CCCC[SiH2]1",
   "barrier": 2.55,
   "reaction_energy": -1.66,
   "error": 0.02
  },
  {
   "product": "C=C=C.C=CC[SiH3]",
   "barrier": 2.57,
   "reaction_energy": 1.01,
   "error": 0.02
  },
  {
   "product": "[SiH3]C1=CCCCC1",
   "barrier": 3.08,
   "reaction_energy": -1.5,
   "error": 0.02
  },
  {
   "product": "C#CCCC[SiH2]C",
   "barrier": 5.06,
   "reaction_energy": -0.45,
   "error": 0.09
  }
 ]
}